Loss of hydrogen chloride: 10 computed examples (gas phase, no zero-point energy; products apart; closed-shell steps only; ±3 kJ/mol)

barrier, reaction energy in kJ/mol
CCC1=CNC(C)(Cl)O1 → CCc1cnc(C)o1.Cl: 26, -20
C[C@@]1(Cl)CCC[C@@H]1[C@H](O)F → CC1=CCC[C@@H]1[C@H](O)F.Cl: 174, 69
C=C=C[C@@]1(F)OC(Cl)(Cl)[C@H]1C → C=C=CC1(F)OC(Cl)=C1C.Cl: 215, 109
C[C@@]1([C@@H]2N[C@@H]2Cl)CO1 → C[C@@]1([C@H]2C=N2)CO1.Cl: 224, 104
CCBSC(Cl)CON → CCBS/C=C/ON.Cl: 231, 61
CC1=C=CC[C@@H](Cl)[C@@H]1C → CC1=C=CCC=C1C.Cl: 236, 73
C[C@@H]([C@H](C)F)[C@H](C)Cl → C=C[C@@H](C)[C@H](C)F.Cl: 238, 89
CPC(C)CCl → C=C(C)PC.Cl: 252, 71
CS[SiH2][C@@H]1C[C@H](Cl)CO1 → CS[SiH2]C1C=CCO1.Cl: 254, 78
[BH3-][O+]=S(=O)(Cl)CC(C)(C)C → Cl.[BH3-][O+]=S(=O)=CC(C)(C)C: 264, 143